Computed reactions and their energies (gas phase, electronic energies; reactants and products apart; closed-shell steps only; machine-learned potential)

reaction, reaction energy (kcal/mol)
C[C@H]1N[C@@H]1OC=C=O>>C[CH-]/[NH+]=C/OC=C=O,+28.1 ± 0.6
C[C@H]1N[C@@H]1OC=C=O>>CC1C=N1.O=CC=O,+11.8 ± 0.6
C[C@H]1N[C@@H]1OC=C=O>>CC1C=N1.O=C=CO,+29.2 ± 0.6
C[C@H]1N[C@@H]1OC=C=O>>C[C@@H]1[C@H]2OCC(=O)N12,-32.6 ± 0.6
C/C(F)=C(\S)CO>>CC(F)C(=S)CO,-2.6 ± 0.5
C/C(F)=C(\S)CO>>C=C(F)C(=S)CO.[H][H],+33.4 ± 0.5
C/C(F)=C(\S)CO>>C=C=C(S)CO.F,+28.0 ± 0.5
C/C(F)=C(\S)CO>>C[C@H](F)[C@@]1(S)CO1,+12.5 ± 0.5
C/C(F)=C(\S)CO>>C=C(F)C(=C)S.O,+12.3 ± 0.5
C/C(F)=C(\S)CO>>C/C(F)=C\S.C=O,+21.1 ± 0.5
C=C/C(=C\S)C(C)=C=NS>>C/C=C(\C=S)C(C)=C=NS,-2.8 ± 0.7
C=C/C(=C\S)C(C)=C=NS>>C/C=C(/C=S)C(C)=C=NS,-2.4 ± 0.7
CS[C@H](F)[C@](C)(F)CCC=N>>CSC(F)/C(C)=C\CC=N.F,+14.8 ± 0.8
CS[C@H](F)[C@](C)(F)CCC=N>>C=C(CCC=N)C(F)SC.F,+15.8 ± 0.8
CS[C@H](F)[C@](C)(F)CCC=N>>CS[C@H](F)[C@](C)(F)C/C=C/N,+1.6 ± 0.8
CN1N2CCC12N>>CN1[N-]CCC1=[NH2+],-11.1 ± 0.5
CN1N2CCC12N>>C[N-]N1CCC1=[NH2+],+8.0 ± 0.5
CN1N2CCC12N>>C=NC1(N)CCN1,-27.4 ± 0.5
CN1N2CCC12N>>CN1NCCC1=N,-34.2 ± 0.5
CCC(=C=C=S)COC>>C=C(C=C=S)CC.C=O,-0.9 ± 0.6
CCC(=C=C=S)COC>>C=[O+]CC(C#C[S-])CC,+45.4 ± 2.1
CCC(=C=C=S)COC>>C=C.COCC#CC=S,+33.1 ± 0.6
CCC(=C=C=S)COC>>C=C(C#CSOC)CC,+10.7 ± 0.6
C=NC1C=NC1.[SiH3]C1=NN1>>[SiH3]C1=NN1CNC1C=NC1,-19.6 ± 0.7
C=NC1C=NC1.[SiH3]C1=NN1>>C=NC1=CN(C2([SiH3])NN2)C1,-26.0 ± 0.7
C/C=C1\N=COCC1C>>C[C@H]1C[C@@H](C)/C1=N/C=O,+8.6 ± 0.6
C/C=C1\N=COCC1C>>C[C@H]1C[C@H](C)C1=NC=O,+9.2 ± 0.6
C/C=C1\N=COCC1C>>[C-]#[N+]/C(=C\C)C(C)CO,+22.3 ± 0.6
C/C=C1\N=COCC1C>>C=C(C)C(=C/C)/N=C\O,+8.3 ± 0.6
C/C=C1\N=COCC1C>>C=C(C)/C(=C/C)NC=O,+0.9 ± 0.6
C/C=C1\N=COCC1C>>CC[C@]12C[C@H]1COC=N2,+11.7 ± 0.7
C/C=C1\N=COCC1C>>C=N/C(=C\C)C(C)C=O,+18.2 ± 0.6